Dissociation, calculated (electronic energies, gas phase; products in contact; closed-shell steps only)

barrier, reaction energy in eV
CC1=C(ON=S)C1 | CC1=C([O-])C1.N#[S+] | 0.54 ± 0.09 | 0.02 ± 0.09
C[C@]1(S)NC[C@H](CO)[C@H]1CO | CC1=[NH+]C[C@H](CO)[C@H]1CO.[SH-] | 0.97 ± 0.03 | 0.82 ± 0.03
C/N=C/CO/C(N)=C(\N)SC | C=C[N-]C.CSC(=[NH2+])C(N)=O | 1.32 ± 0.10 | 0.94 ± 0.09
C=C1CC1(S)ON(N)CC | C=C1CC1=[SH+].CCN(N)[O-] | 2.32 ± 0.09 | 2.23 ± 0.09
CCN(O)/C(C)=N/C(C)C | CC#[N+]C(C)C.CC[N-]O | 3.72 ± 0.09 | 3.54 ± 0.09